Easiest reactions found, calculated (electronic energies, gas phase; reactants and products apart; machine-learned potential)

CC/C(N)=C(\O)NC
  CCC(N)C(=O)NC   Ea = 42.4 ± 0.6 kcal/mol   reaction energy -26.6 ± 0.6 kcal/mol
  C.C=C(N)C(=O)NC   Ea = 57.6 ± 0.6 kcal/mol   reaction energy -11.1 ± 0.6 kcal/mol
  CCC(N)=C=NC.O   Ea = 68.3 ± 0.6 kcal/mol   reaction energy 24.1 ± 0.6 kcal/mol

Nc1ccc(C=C=O)cc1.[CH]N=O
  Nc1ccc(/C=C2\OC=NO2)cc1   Ea = 18.2 ± 0.9 kcal/mol   reaction energy -38.2 ± 0.9 kcal/mol
  N[C@]12C=CC(C=C=O)=C[C@H]1C=NO2   Ea = 19.6 ± 0.9 kcal/mol   reaction energy -13.9 ± 0.9 kcal/mol
  [NH2+]=C1C=CC(=CC(=O)/C=N\[O-])C=C1   Ea = 20.6 ± 2.2 kcal/mol   reaction energy -0.5 ± 2.2 kcal/mol
  Nc1ccc(C#CO/C=N\O)cc1   Ea = 50.8 ± 0.9 kcal/mol   reaction energy 8.8 ± 0.9 kcal/mol